Reactions found by calculation (gas phase, no zero-point energy; closed-shell steps only; from a machine-learned potential, ±0.4 kcal/mol)

reactant: C=C(C)C(C)[CH:2]=C=CC=[CH2:1]
product: C=C(C)C(C)[C:2]#C/C=C\[CH3:1]
bonds: broken C2–H3; formed C1–H3
barrier: 49.7 kcal/mol
reaction energy: -2.2 kcal/mol

reactant: C=CC=[C:1]=C[CH:2](C)C(=C)C
product: C=C/C=[CH:1]/C=[C:2](\C)C(=C)C
bonds: broken C2–H3; formed C1–H3
barrier: 65.9 kcal/mol
reaction energy: -20.9 kcal/mol

reactant: C/[CH:1]=C\C(=O)O[NH2:2]
product: C[CH:1]1C=C([O-])O[NH2+:2]1
bonds: formed C1–N2
barrier: 43.6 kcal/mol
reaction energy: 31.8 kcal/mol